[1,3] shift of a group, calculated (gas phase, no zero-point energy; closed-shell steps only)

barrier, reaction energy in eV
- C=C(OC)C(C)(C)OC → COCC(OC)=C(C)C: 3.03 ± 0.02, 0.31 ± 0.02
- NCOC#CC1CC1 → NCC(=C=O)C1CC1: 1.78 ± 0.03, -1.35 ± 0.02
- C[SiH2]C(C)(N)C#CCl → C[SiH2]C(Cl)=C=C(C)N: 1.88 ± 0.02, -0.76 ± 0.02
- CCP(C)C=O → CCO/C=P/C: 3.29 ± 0.09, 0.68 ± 0.02
- CC1=CC(C=O)CS1 → CC(=S)[C@H]1C[C@@H]1C=O: 3.01 ± 0.09, 0.75 ± 0.03
- NC(Br)=C=C1CC1 → NC#CC1(Br)CC1: 1.54 ± 0.02, -0.33 ± 0.02
- CC(C)(C)N(C#[S+])CCl → CC(=S)[N+](CCl)=C(C)C: 2.63 ± 0.03, -0.22 ± 0.03
- OCC([SiH3])(C#CCl)CF → OCC([SiH3])=C=C(Cl)CF: 3.17 ± 0.03, -0.36 ± 0.03
- C=NC(=S)C(C)(F)[SiH3] → C=[N+]([SiH3])/C([S-])=C(\C)F: 1.24 ± 0.02, 0.80 ± 0.02
- CO/C(C)=C(\Cl)SN → CC(=O)C(C)(Cl)SN: 3.10 ± 0.03, -1.11 ± 0.02